Computed reactions and their energies (gas phase, electronic energies; closed-shell steps only; ±0.9 kcal/mol)

Reactant: N#Cc1ccc(C2C=COC2)cc1
Product: C/C(=C\C=O)c1ccc(C#N)cc1
Reaction energy: -4.0 kcal/mol

Reactant: N#Cc1ccc(C2C=COC2)cc1
Product: N#Cc1ccc([C@@H]2[C@@H]3CO[C@@H]32)cc1
Reaction energy: 33.9 kcal/mol